Calculated reaction energies (gas phase, electronic energies; reactants and products apart; from a machine-learned potential, ±3 kJ/mol)

O=C1N=C=C2COCC12
* N#CC1=CCOC1.[C-]#[O+], ΔE = -243 kJ/mol


CN1C=CN(N)P1
* CN1C=CNP1N, ΔE = -203 kJ/mol
* CN1CC=[N+]([NH-])P1, ΔE = 69 kJ/mol


C=C(C=N)NC.S=CCN1CC1
* C/N=C(/C=N)CSCCN1CC1, ΔE = -86 kJ/mol
* C=C(CNS/C=C/N1CC1)NC, ΔE = -24 kJ/mol
* C=C(C=N)N(C)SCCN1CC1, ΔE = -32 kJ/mol


CC1NC1=C=O.SC1C=COC1
* C[C@H]1[NH2+]/C1=C(/[O-])S[C@H]1C=COC1, ΔE = -58 kJ/mol


CC1(C)CC(N)O[SiH2]1
* CC(C)(CC=O)[SiH2]N, ΔE = 56 kJ/mol
* CC(C)(CC=N)[SiH2]O, ΔE = 12 kJ/mol
* CC1(C)CC([NH3+])O[SiH-]1, ΔE = 237 kJ/mol
* CC(C)([SiH3])CC(N)=O, ΔE = 78 kJ/mol
* CC1(C)C=CO[SiH2]1.N, ΔE = 83 kJ/mol
* CC(C)(C)[SiH2]OC=N, ΔE = 20 kJ/mol


N=C1N=C=CCC1C=O
* N#CN=C=CC/C=C/O, ΔE = -23 kJ/mol
* C=CC#N.N=C=CC=O, ΔE = -32 kJ/mol
* C=O.N=C1C=CC=C=N1, ΔE = 118 kJ/mol
* N[C@]12N=C1C=C[C@H]2C=O, ΔE = 80 kJ/mol